Easiest reactions found, calculated (gas phase, no zero-point energy; reactants and products apart; closed-shell steps only; ±0.8 kcal/mol)

Reactions of N=C/C(S)=C\O.SC1=NCCS1
  NC(/C(S)=C\O)N1CCSC1=S   barrier 14.4 kcal/mol; ΔE = -15.9 kcal/mol
  N=CC(=S)[C@H](O)[C@]1(S)NCCS1   barrier 26.0 kcal/mol; ΔE = -0.9 kcal/mol
  N=C[C@H](S)[C@H](O)N1CCSC1=S   barrier 35.0 kcal/mol; ΔE = -19.1 kcal/mol


Reactions of NNC1(F)CN(CO)C1
  C=O.NNC1(F)CNC1   barrier 42.2 kcal/mol; ΔE = 20.1 kcal/mol
  C=NCC(F)(CO)NN   barrier 79.9 kcal/mol; ΔE = -7.1 kcal/mol


Reactions of CO/P(=C(\O)C=[NH2+])=C(\[O-])SN
  COP(C(=O)SN)C(O)C=N   barrier 49.2 kcal/mol; ΔE = 2.3 kcal/mol